Computed reactions and their energies (electronic energies, gas phase; reactants and products apart; machine-learned potential, ±3 kJ/mol)

C=CC(OC#N)S(C)=O
- CS(=O)/C=C/CN=C=O: ΔE = -127 kJ/mol  ([3,3] sigmatropic shift)
- C=C=CS(C)=O.N=C=O: ΔE = -5 kJ/mol  (loss of isocyanic acid)
- C=C[C-](OC#N)[S+](C)O: ΔE = 95 kJ/mol  ([1,3] hydrogen shift)
- C=CC(OC#N)[S+]([CH2-])O: ΔE = 111 kJ/mol  ([1,3] hydrogen shift)
- C=CC1OC(=N)O[S+]1[CH2-]: ΔE = 6 kJ/mol
- C=C=CS(C)=O.N#CO: ΔE = 99 kJ/mol
CC1(CF)SC1=S
- C/C(=C\F)C(=S)S: ΔE = -18 kJ/mol
- C=C(CF)C(=S)S: ΔE = -1 kJ/mol
- CC(=S)C(=S)CF: ΔE = 10 kJ/mol
C#CC(=O)CF.C/N=C\C(=O)F
- C=NC(C(=C)C(=O)CF)C(=O)F: ΔE = -181 kJ/mol  (addition)
- C#C[C@](O)(CF)[C@H](N=C)C(=O)F: ΔE = -76 kJ/mol  (addition)
- C#C/C(=C\F)OC(O)(F)/C=N\C: ΔE = 25 kJ/mol  (addition)